Computed reactions, easiest found (electronic energies, gas phase; reactants and products apart; closed-shell steps only)

reaction, barrier, reaction energy (kcal/mol)
C=C(C)[C@@](O)(C=S)N[C@H](C)O>>C=C(C)C(=O)C=S.CC(N)O,44.3 ± 0.8,11.2 ± 0.8
C=C(C)[C@@](O)(C=S)N[C@H](C)O>>C=C(C)C(N)(O)C=S.CC=O,45.2 ± 0.8,11.5 ± 0.8
C=C(C)[C@@](O)(C=S)N[C@H](C)O>>C=C(C)C(O)(CS)NC(C)=O,45.3 ± 0.8,-31.6 ± 0.8
C=C(C)[C@@](O)(C=S)N[C@H](C)O>>C=C(C)C(O)(C=S)/N=C/C.O,58.6 ± 0.8,9.5 ± 0.8
C=C(C)[C@@](O)(C=S)N[C@H](C)O>>C=C1CSC[C@@]1(O)N[C@H](C)O,61.4 ± 2.1,-15.9 ± 0.8
CC(Br)=C=C(O)NN>>Br.CC#CC(=O)NN,6.4 ± 0.6,-4.0 ± 0.6
CC(Br)=C=C(O)NN>>C/C(Br)=C/C(=O)NN,28.5 ± 0.6,-35.3 ± 0.6
CC(Br)=C=C(O)NN>>C/C(Br)=C\C(O)=N\N,45.5 ± 0.6,-29.1 ± 0.6
CO[C@@]1(N)[C@@H](C)[C@]1(O)[SiH3]>>CC([C]N)C(=O)[SiH3].CO,52.9 ± 0.7,34.5 ± 0.6
CO[C@@]1(N)[C@@H](C)[C@]1(O)[SiH3]>>CCC(N)(OC)C(O)=[SiH2],71.7 ± 2.2,10.0 ± 0.6
CO[C@@]1(N)[C@@H](C)[C@]1(O)[SiH3]>>CCC(N)(OC)C(=O)[SiH3],75.1 ± 0.7,-16.6 ± 0.6
N/N=C/OC(F)(F)F>>[NH3+]/N=[C-]/OC(F)(F)F,53.1 ± 0.6,45.2 ± 0.6
N/N=C/OC(F)(F)F>>NN(C=O)C(F)(F)F,62.1 ± 0.6,-14.0 ± 0.6
N/N=C/OC(F)(F)F>>N=NCOC(F)(F)F,67.5 ± 0.6,5.5 ± 0.6
CNC=C(O)O.NOCCCO>>CNCC(O)(O)OCCCON,38.7 ± 0.8,-24.9 ± 0.8
CNC=C(O)O.NOCCCO>>CN[C@@H]([C]O)[C@@H](O)CCON.O,98.8 ± 0.8,34.2 ± 0.8
CCC(O)(O)C(C=N)C(C)C>>CCC(=O)C(C=N)C(C)C.O,43.1 ± 0.8,5.4 ± 0.8
CCC(O)(O)C(C=N)C(C)C>>CC/C(O)=C(/C=N)C(C)C.O,51.6 ± 0.8,5.1 ± 0.8
CC1(C#N)OCCC=C1CN>>C#N.CC1=C(CN)C=CCO1,59.8 ± 0.8,23.0 ± 0.8
CC1(C#N)OCCC=C1CN>>CC1=C(CN)C=CCO1.[C-]#[NH+],62.0 ± 0.8,38.3 ± 0.8
CC1(C#N)OCCC=C1CN>>CC(=C=N)/C(=C\CC=O)CN,67.9 ± 0.8,25.5 ± 0.8
CC1(C#N)OCCC=C1CN>>C=C(C#N)/C(=C\CCO)CN,72.5 ± 0.8,13.8 ± 0.8
CC1(C#N)OCCC=C1CN>>C=N.CC1(C#N)C=CCCO1,105.6 ± 0.8,23.8 ± 0.8
C=C/C(=C\C)C(N)C=C>>C[C@@H]1C2=CCC[C@H]1[C@@H]2N,60.9 ± 0.6,34.1 ± 0.7
C=C/C(=C\C)C(N)C=C>>C=CC=C(C=C)C=C.N,73.4 ± 0.6,9.3 ± 0.6
C[SiH2]CC=O.O=C(O)C[SiH3]>>C[SiH2]CC(O)OC(=O)C[SiH3],8.7 ± 0.7,-11.1 ± 0.7
C[SiH2]CC=O.O=C(O)C[SiH3]>>C[SiH2]CCO[SiH2]CC(=O)O,34.6 ± 0.7,-42.0 ± 0.7
C[SiH2]CC=O.O=C(O)C[SiH3]>>C[Si@@H]1CCO[C@](O)(C[SiH3])O1,45.3 ± 0.7,-34.7 ± 0.7
C[SiH2]CC=O.O=C(O)C[SiH3]>>C[SiH2]CC(O)[SiH2]CC(=O)O,62.7 ± 2.1,-15.4 ± 0.7
N#CC/C=N/N>>N.N#CCC#N,59.2 ± 0.4,-13.7 ± 0.4
N#CC/C=N/N>>N#C/C=C/NN,60.5 ± 0.4,2.8 ± 0.4
N#CC/C=N/N>>N=NC1CC1=N,68.2 ± 0.4,43.1 ± 0.4
N#CC/C=N/N>>N#CCCN=N,70.0 ± 0.4,4.8 ± 0.4
N#CC/C=N/N>>C=CN=N.[C-]#[NH+],70.3 ± 0.4,47.4 ± 0.4
N#CC/C=N/N>>N/N=C/C1C=N1,77.0 ± 2.0,41.6 ± 0.4
CC1CN1/C=C(/N)C(C)(C)F>>C=CC/N=C/C(N)C(C)(C)F,42.1 ± 0.8,-12.3 ± 0.8
CC1CN1/C=C(/N)C(C)(C)F>>[CH2-][N+](=C/C)/C=C(/N)C(C)(C)F,47.2 ± 0.8,26.8 ± 0.8
CC1CN1/C=C(/N)C(C)(C)F>>C=C(C)/C(N)=C\N1CC1C.F,55.1 ± 0.8,16.2 ± 0.8
CC1CN1/C=C(/N)C(C)(C)F>>C[C@@H]1CN1[C@H]1N[C@H]1C(C)(C)F,82.3 ± 2.1,12.6 ± 0.8
CNC(C)(C)C(=C=S)NN>>CNC(C)(C)C(=C=[SH+])N[NH-],42.2 ± 0.7,37.2 ± 0.7
CNC(C)(C)C(=C=S)NN>>CNC(C)(C)/C(C=S)=N\N,52.8 ± 0.7,-14.2 ± 0.7